Calculated reaction energies (gas phase, electronic energies; products apart; from a machine-learned potential)

# C#CCC(=O)CCO
  C#CCC(=C)O.C=O   energy change 31.0 ± 0.3 kcal/mol
  C#CCC1(O)CCO1   energy change 13.1 ± 0.3 kcal/mol
  C#CCC(=O)C=C.O   energy change 13.9 ± 0.3 kcal/mol
  C#C/C=C(/O)CCO   energy change 4.9 ± 0.3 kcal/mol
  OCCC1C=C=CO1   energy change 42.9 ± 0.3 kcal/mol
  C#CC/C(O)=C/CO   energy change 9.5 ± 0.3 kcal/mol
  O=C1CC=COCC1   energy change -23.4 ± 0.3 kcal/mol
  C#CCC(C)=O.C=O   energy change 20.2 ± 0.3 kcal/mol

# CSCC(=O)CC(O)c1ccc(C)cc1
  C=C(O)CC(O)c1ccc(C)cc1.C=S   energy change 37.0 ± 1.1 kcal/mol